Lowest calculated barriers found (electronic energies, gas phase; reactants and products apart; closed-shell steps only; ±0.6 kcal/mol)

C/C(Cl)=N/C/C=C\O

| product | reaction energy (kcal/mol) | barrier (kcal/mol) |
|---|---|---|
| C=CC=O.CC(=N)Cl | 13 | 53 |
| C[C@@H](Cl)N1C[C@@H]1C=O | 14 | 54 |
| C=C(Cl)NC/C=C\O | 11 | 73 |
| CC1=NC[C@@H](Cl)[C@@H]1O | -11 | 78 |

---

C#C[C@@H]1C[C@@H]1F.CC(=S)N(C)C

| product | reaction energy (kcal/mol) | barrier (kcal/mol) |
|---|---|---|
| CN(C)[C@](C)(S)C=C=C1C[C@@H]1F | 4 | 40 |
| CN(C)[C@@](C)(S)C=C=C1C[C@@H]1F | 5 | 41 |

---

C/N=C\N(C)C(=O)OC

| product | reaction energy (kcal/mol) | barrier (kcal/mol) |
|---|---|---|
| C=N/C=N/C.COC=O | 30 | 62 |
| C.C=N/C=N/C(=O)OC | 17 | 79 |